Easiest reactions found, calculated (gas phase, no zero-point energy; reactants and products apart; closed-shell steps only)

reaction, barrier, reaction energy (kJ/mol)
NC(O)Cc1ccco1 >> N.O=CCc1ccco1  169 ± 3  52 ± 3
NC(O)Cc1ccco1 >> C=C1CC=CO1.NC=O  212 ± 3  77 ± 3
NC(O)Cc1ccco1 >> C=C1CC=CO1.N=CO  242 ± 3  122 ± 3
NC(O)Cc1ccco1 >> N=CCc1ccco1.O  242 ± 3  61 ± 3
NC(O)Cc1ccco1 >> N/C=C/c1ccco1.O  254 ± 3  49 ± 3
NC(O)Cc1ccco1 >> [NH3+]C(O)[CH-]c1ccco1  265 ± 3  224 ± 3
NC(O)Cc1ccco1 >> O[C@@H]1C[C@]2(CC=CO2)N1  316 ± 3  83 ± 3
C=N/C=C(\CO)CC=O >> C/N=C\C(=C\O)CC=O  151 ± 3  -5 ± 3
C=N/C=C(\CO)CC=O >> C=C(/C=N\CO)CC=O  193 ± 3  8 ± 3
C=N/C=C(\CO)CC=O >> O=CCC1=CNCOC1  232 ± 3  -48 ± 3
C=N/C=C(\CO)CC=O >> C=NC1OCC/C1=C/O  247 ± 3  -26 ± 3
C#C[C@@](C)(Br)[C@H](N)CC >> C=C=C(C)Br.CCC=N  203 ± 3  79 ± 3
C#C[C@@](C)(Br)[C@H](N)CC >> C/C=C/N.C=C=C(C)Br  245 ± 3  89 ± 3
C#C[C@@](C)(Br)[C@H](N)CC >> C=C1N[C@H](CC)[C@]1(C)Br  296 ± 3  -48 ± 3
C#C[C@@](C)(Br)[C@H](N)CC >> C#CC(C)Br.CCC=N  314 ± 3  88 ± 3
C#C[C@@](C)(Br)[C@H](N)CC >> CC[C@H]1NC[C-]2[Br+][C@]21C  323 ± 9  149 ± 3
C#C[C@@](C)(Br)[C@H](N)CC >> C#CC(C)(Br)C=N.CC  457 ± 3  87 ± 3
CC(=O)[C@@H]1ON[Si@@H]1C >> CC1=CON[SiH](C)O1  108 ± 2  -140 ± 2
CC(=O)[C@@H]1ON[Si@@H]1C >> CC(=O)C=O.C[SiH]=N  126 ± 9  -23 ± 2
CC(=O)[C@@H]1ON[Si@@H]1C >> C/[SiH]=N/O/C=C(/C)O  182 ± 2  130 ± 2
CC(=O)[C@@H]1ON[Si@@H]1C >> C=[SiH]NO/C=C(/C)O  212 ± 2  159 ± 2
CC(=O)[C@@H]1ON[Si@@H]1C >> C=C(O)[C@@H]1ON[Si@@H]1C  291 ± 3  46 ± 2
O=C[C@H]1C[C@@H](C=S)C1 >> OC=C1CC(C=S)C1  306 ± 2  39 ± 2
N=C(O)N=S.O=C=NN1CC1 >> OC1=NSO/C(=N/N2CC2)N1  28 ± 9  -170 ± 9
N=C(O)N=S.O=C=NN1CC1 >> O=C1NC(O)=NSN1N1CC1  46 ± 9  -228 ± 9